Loss of hydrogen bromide: 6 computed examples (gas phase, no zero-point energy; products apart; closed-shell steps only; machine-learned potential, ±3 kJ/mol)

reaction energy, barrier in kJ/mol
- OC1=CC(Br)CC1 → Br.OC1=CCC=C1: 80, 112
- C=NC(=O)N(C)C(C)Br → Br.C=CN(C)C(=O)N=C: 85, 130
- C[Si](C)(C)[C@H]1CCC=C[C@@H]1Br → Br.C[Si](C)(C)C1C=CC=CC1: 80, 153
- CC(Br)/C(N)=C/Br → Br.C=C/C(N)=C/Br: 84, 199
- CC(C)=C(F)/N=C(\Br)CO → Br.CC1=C(F)N=C(CO)C1: 13, 226
- O=C(O)[C@H]1C=CCC[C@@H]1Br → Br.O=C(O)C1C=CCC=C1: 87, 238